Easiest reactions found, calculated (electronic energies, gas phase; reactants and products apart; closed-shell steps only)

{
 "reactant": "CSCON=S.O=CC(F)CO",
 "reactions_kcal_mol": [
  {
   "product": "CSCONSO/C=C(/F)CO",
   "barrier": 29.5,
   "reaction_energy": 2.1,
   "error": 0.8,
   "type": "addition"
  },
  {
   "product": "CSCO.O=CC(F)CON=S",
   "barrier": 31.9,
   "reaction_energy": 2.9,
   "error": 0.9
  },
  {
   "product": "CSCO.N#SO/C=C(/F)CO",
   "barrier": 36.2,
   "reaction_energy": -11.3,
   "error": 0.9
  }
 ]
}

---

{
 "reactant": "c1ccc2c(C3CO3)c[nH]c2c1",
 "reactions_kcal_mol": [
  {
   "product": "O=CCc1c[nH]c2ccccc12",
   "barrier": 48.0,
   "reaction_energy": -22.4,
   "error": 2.2
  },
  {
   "product": "c1ccc2c(c1)=NCC=2C1CO1",
   "barrier": 54.1,
   "reaction_energy": 27.1,
   "error": 0.8,
   "type": "hydrogen shift"
  },
  {
   "product": "CC(=O)c1c[nH]c2ccccc12",
   "barrier": 63.5,
   "reaction_energy": -33.0,
   "error": 2.2
  },
  {
   "product": "O=C/C=C1\\CNc2ccccc21",
   "barrier": 68.5,
   "reaction_energy": -12.6,
   "error": 2.2
  }
 ]
}

---

{
 "reactant": "FC(F)(F)Oc1c[nH]c2ccccc12",
 "reactions_kcal_mol": [
  {
   "product": "FC(F)(F)OC1=c2ccccc2=NC1",
   "barrier": 56.2,
   "reaction_energy": 26.2,
   "error": 1.0,
   "type": "hydrogen shift"
  }
 ]
}